Easiest reactions found, calculated (gas phase, no zero-point energy; products apart; closed-shell steps only)

C=C(C)C(F)CCOC

| product | reaction energy (kcal/mol) | barrier (kcal/mol) | kind |
|---|---|---|---|
| C=COC.CC(C)=CF | 21 ± 1 | 63 ± 2 |  |
| C=C(C)C(F)CC.C=O | 9 ± 1 | 89 ± 2 | loss of formaldehyde |


CC(=O)O/N=C/c1ccc(F)cc1

| product | reaction energy (kcal/mol) | barrier (kcal/mol) | kind |
|---|---|---|---|
| CC(=O)O.N#Cc1ccc(F)cc1 | -33 ± 1 | 56 ± 1 | loss of acetic acid |
| C=C=O.O/N=C/c1ccc(F)cc1 | 34 ± 1 | 73 ± 1 | loss of ketene |
| C=C=O.O=NCc1ccc(F)cc1 | 53 ± 1 | 80 ± 1 | loss of ketene |


C[Si](C)(C)/C=N/OC(=O)CC#N

| product | reaction energy (kcal/mol) | barrier (kcal/mol) | kind |
|---|---|---|---|
| C[Si](C)(C)C#N.N#CCC(=O)O | -43 ± 1 | 21 ± 1 |  |
| C[Si](C)(C)/C=N/OC(=O)C=C=N | 20 ± 1 | 85 ± 1 |  |
| C.C[Si](C)=C=NOC(=O)CC#N | 58 ± 1 | 94 ± 1 | loss of methane |


CN1C(=O)NCC1F

| product | reaction energy (kcal/mol) | barrier (kcal/mol) | kind |
|---|---|---|---|
| Cn1cc[nH]c1=O.F | 10 ± 1 | 46 ± 1 | loss of hydrogen fluoride |
| C/N=C/CNC(=O)F | 16 ± 1 | 50 ± 1 |  |
| CN1C(O)=NCC1F | 17 ± 1 | 57 ± 1 | [1,3] hydrogen shift |
| COC1=NC(F)CN1 | 24 ± 1 | 82 ± 1 | [1,3] shift of a group |
| CNC(F)CN=C=O | 24 ± 1 | 83 ± 1 |  |
| CF.O=C1N=CCN1 | 31 ± 1 | 95 ± 1 | loss of fluoromethane |
| C/N=C(\F)CNC=O | 20 ± 1 | 102 ± 1 |  |
| C=NC(=O)N(C)CF | 27 ± 1 | 123 ± 1 |  |


COC(C)(OC)C(=N)S

| product | reaction energy (kcal/mol) | barrier (kcal/mol) | kind |
|---|---|---|---|
| COC(C)(OC)C(N)=S | -14 ± 1 | 30 ± 1 | [1,3] hydrogen shift |
| COC(C)(C#N)OC.S | 8 ± 1 | 59 ± 1 | loss of hydrogen sulfide |
| COC(C)(O)C(=N)SC | -14 ± 1 | 66 ± 1 |  |
| CO.COC(C)N=C=S | 4 ± 1 | 70 ± 1 | loss of methanol |
| CC(=O)C(=N)S.COC | 5 ± 1 | 73 ± 1 |  |
| C=C(OC)C(=N)S.CO | 18 ± 1 | 74 ± 1 | loss of methanol |


C=CCC/C([O-])=C/C(C)=O

| product | reaction energy (kcal/mol) | barrier (kcal/mol) | kind |
|---|---|---|---|
| [CH2-]/C=C/CC(=O)CC(C)=O | 32 ± 1 | 49 ± 1 | [1,4] hydrogen shift |
| C/C([O-])=C/C1(O)CC=CC1 | 10 ± 1 | 65 ± 1 |  |
| C=CC/C=C(\[O-])CC(C)=O | 15 ± 1 | 72 ± 1 | [1,3] hydrogen shift |


C=CCCCF

| product | reaction energy (kcal/mol) | barrier (kcal/mol) | kind |
|---|---|---|---|
| C=CC.C=CF | 24 ± 1 | 62 ± 1 | loss of propene |
| C=CCC=C.F | 13 ± 1 | 63 ± 1 | loss of hydrogen fluoride |
| C[C@H]1CC[C@@H]1F | -1 ± 1 | 72 ± 2 |  |
| C[C@H]1CC[C@H]1F | 0 ± 1 | 72 ± 2 |  |
| FCC1CCC1 | 4 ± 1 | 82 ± 1 |  |
| C[C@H]1C[C@@H]1CF | 4 ± 1 | 82 ± 2 |  |
| FC1CCCC1 | -19 ± 1 | 90 ± 1 |  |
| C1=CCCC1.F | -5 ± 1 | 94 ± 1 | loss of hydrogen fluoride |


CC(S)=C=CC(C)C

| product | reaction energy (kcal/mol) | barrier (kcal/mol) | kind |
|---|---|---|---|
| CC(=S)/C=C/C(C)C | -19 ± 1 | 45 ± 1 | [1,3] hydrogen shift |
| CC1=C(CC(C)C)S1 | 9 ± 1 | 55 ± 1 |  |
| CC#CC=C(C)C.S | 14 ± 1 | 60 ± 1 | loss of hydrogen sulfide |
| C#CC(C)=S.CCC | 24 ± 1 | 82 ± 1 |  |